Calculated reactions (gas phase, electronic energies; from a machine-learned potential, ±0.8 kcal/mol)

C[C@:1]([C@@](Cl)(Br)CCCN)([OH:2])[Br:3] → C[C:1](C(Cl)(Br)CCCN)=[O:2].[BrH:3] (loss of hydrogen bromide): broken C1–Br3, O2–H4; formed Br3–H4; activation energy 32.5 kcal/mol

NCCC[C@](Cl)(Br)[C@:2](O)([CH3:1])[Br:3] → NCCCC(Cl)(Br)[C:2](O)=[CH2:1].[BrH:3] (loss of hydrogen bromide): broken C1–H4, C2–Br3; formed Br3–H4; activation energy 44.5 kcal/mol

C[C@](O)(Br)[C@:1](Br)([Cl:2])[CH2:3]CCN → CC(O)(Br)/[C:1](Br)=[CH:3]\CCN.[ClH:2] (loss of hydrogen chloride): broken C1–Cl2, C3–H4; formed Cl2–H4; activation energy 68.3 kcal/mol

CCN(C)[CH:1]([CH3:2])[S:3]NC → CCN(C)[CH:1]=[CH2:2].CN[SH:3] (fragmentation): broken C1–S3, C2–H4; formed S3–H4; activation energy 46.8 kcal/mol